Calculated start, saddle point and product (gas phase, electronic energies; machine-learned potential, ±0.5 kcal/mol)

CCCC(=S)C(C)OC → C/C=C(/S)CCC.C=O (loss of formaldehyde)

Reactant (Å):
C 2.342 -0.016 -1.344
C 2.185 -0.692 0.012
C 0.730 -0.795 0.448
C 0.055 0.498 0.824
S 0.831 1.807 1.390
C -1.466 0.498 0.720
C -2.079 -0.384 1.792
O -1.907 0.002 -0.528
C -1.594 0.879 -1.594
H 1.793 -0.561 -2.114
H 1.967 1.006 -1.317
H 3.387 0.025 -1.644
H 2.599 -1.700 -0.034
H 2.751 -0.145 0.766
H 0.653 -1.437 1.333
H 0.127 -1.277 -0.325
H -1.800 1.532 0.847
H -1.750 -0.065 2.780
H -1.793 -1.422 1.638
H -3.162 -0.312 1.737
H -0.514 0.974 -1.734
H -2.035 0.456 -2.491
H -2.012 1.873 -1.415

Transition state (Å), 46.0 kcal/mol above it:
C 2.406 -0.570 -1.288
C 2.148 -0.781 0.198
C 0.666 -0.846 0.559
C -0.032 0.476 0.783
S 0.604 1.965 0.304
C -1.380 0.512 1.110
C -2.181 -0.694 1.463
O -2.043 0.668 -0.755
C -1.584 1.632 -1.475
H 1.980 -1.389 -1.869
H 1.963 0.361 -1.636
H 3.474 -0.533 -1.497
H 2.615 -1.719 0.506
H 2.628 0.011 0.776
H 0.536 -1.435 1.470
H 0.125 -1.386 -0.227
H -1.777 1.471 1.413
H -1.983 -0.978 2.498
H -1.934 -1.536 0.821
H -3.242 -0.481 1.362
H -0.442 2.046 -0.897
H -1.128 1.359 -2.431
H -2.112 2.591 -1.448

Product (Å), at 11.5 kcal/mol:
C 1.130 -0.752 -1.538
C 1.982 -0.853 -0.282
C 1.168 -0.720 1.007
C 0.320 0.519 1.085
S 1.166 2.081 1.138
C -1.013 0.556 1.217
C -1.952 -0.605 1.316
O -2.318 0.495 -2.008
C -1.948 1.574 -1.620
H 0.306 -1.466 -1.516
H 0.691 0.240 -1.636
H 1.723 -0.945 -2.431
H 2.494 -1.816 -0.256
H 2.773 -0.100 -0.306
H 1.845 -0.730 1.864
H 0.523 -1.593 1.096
H -1.476 1.537 1.271
H -2.573 -0.511 2.207
H -1.441 -1.562 1.359
H -2.620 -0.620 0.453
H 2.075 1.820 0.191
H -0.951 1.970 -1.859
H -2.595 2.220 -1.005

Changing bonds at start, saddle and product (Å; atoms numbered as listed): C6-O8 1.41, 1.99, 3.48; C9-H21 1.09, 1.34, 4.42; S5-H21 3.50, 1.60, 1.34


CCC(O)(CO)CO → CC=C(CO)CO.O (loss of water)

Reactant (Å):
C 0.694 -1.995 -1.088
C -0.441 -1.264 -0.385
C -0.163 0.204 -0.082
O 0.029 0.892 -1.317
C -1.393 0.801 0.600
O -1.270 2.204 0.811
C 1.083 0.390 0.781
O 1.490 1.748 0.820
H 0.355 -2.968 -1.439
H 1.036 -1.423 -1.949
H 1.545 -2.165 -0.429
H -0.700 -1.771 0.548
H -1.331 -1.293 -1.016
H 0.718 1.547 -1.153
H -1.536 0.355 1.584
H -2.273 0.586 -0.010
H -1.276 2.607 -0.061
H 0.896 -0.001 1.786
H 1.919 -0.157 0.350
H 0.729 2.251 1.135

Transition state (Å), 68.2 kcal/mol above it:
C 0.638 -2.196 -0.651
C -0.436 -1.187 -0.315
C -0.132 0.043 0.312
O -0.616 1.019 -1.554
C -1.228 0.802 1.002
O -1.225 2.170 0.677
C 1.278 0.474 0.516
O 1.467 1.796 0.938
H 0.219 -2.993 -1.260
H 1.452 -1.745 -1.217
H 1.065 -2.649 0.245
H -1.411 -1.590 -0.058
H -0.635 -0.406 -1.272
H -0.044 1.496 -2.164
H -1.045 0.711 2.077
H -2.189 0.336 0.773
H -1.191 2.134 -0.306
H 1.665 -0.202 1.293
H 1.849 0.264 -0.390
H 0.626 2.267 0.843

Product (Å), at 11.5 kcal/mol:
C 0.733 -2.324 -0.286
C -0.267 -1.288 0.127
C 0.002 -0.041 0.536
O -1.322 0.882 -2.167
C -1.102 0.886 0.964
O -0.990 2.165 0.348
C 1.398 0.547 0.584
O 1.510 1.625 1.489
H 0.478 -2.743 -1.260
H 1.743 -1.928 -0.348
H 0.739 -3.156 0.421
H -1.308 -1.598 0.113
H -0.856 0.120 -1.807
H -1.106 0.907 -3.100
H -1.032 1.070 2.035
H -2.074 0.433 0.758
H -1.129 2.036 -0.598
H 2.115 -0.202 0.915
H 1.694 0.859 -0.424
H 0.884 2.295 1.191

Changing bonds at start, saddle and product (Å; atoms numbered as listed): C2-H13 1.09, 1.25, 2.46; C3-O4 1.43, 2.16, 3.15; O4-H13 2.59, 1.45, 0.96